Ring opening, calculated barrier and reaction energy (gas phase, electronic energies; closed-shell steps only; machine-learned potential)

(barrier, reaction energy; eV)
C=C[C@@H](C)[C@@]1(C)N=CN1>>C=CC(C)/C(C)=N\C=N  1.05 ± 0.03  -0.39 ± 0.03
CC1=C(CO)C(O)C1=S>>CC(=C=S)/C(=C/O)CO  1.20 ± 0.03  0.12 ± 0.03
NCC(=O)S[C@@]12CN1[C@]2(N)F>>NCC(=O)SC1=[N+]([C-](N)F)C1  1.34 ± 0.03  1.18 ± 0.03
CC1=C(OC(C)F)CC1>>C=C(C)C(=C)OC(C)F  1.57 ± 0.03  -0.33 ± 0.03
OCC1=C(Cl)OC(S)C(F)=N1>>O=C(Cl)/C(CO)=N\C(F)=C/S  1.59 ± 0.03  0.03 ± 0.03
C=C1CC=C1C(C)=O>>C=C=C(C=C)C(C)=O  1.76 ± 0.01  0.14 ± 0.01
CC1=C(OC#N)CCN=C1>>C=N/C=C(/C)C(=C)OC#N  1.90 ± 0.03  1.01 ± 0.03
CNC1(ON)CN1>>[CH2-]/[NH+]=C(\NC)ON  2.14 ± 0.02  1.35 ± 0.02